Isomers, calculated energies in kcal/mol (electronic energies, gas phase; best shapes found; machine-learned potential)

isomer,energy
CC(P)C(=O)NS,0.0
CC(P)/C(O)=N/S,8.6 ± 0.5
C/C(P)=C(\O)NS,16.8 ± 0.5
C[C@@H](P)[C@]1(O)NS1,23.1 ± 0.5

isomer,energy
O=CC1=NC=CCC1[SiH3],0.0
O=C=C1N=CCCC1[SiH3],7.8 ± 0.6
O=C[C@@]12N=CCC[C@@H]1[SiH2]2,9.6 ± 0.7
[O+]#CC1=NCCCC1[SiH2-],61.0 ± 2.2

isomer,energy
C[C@@H]1COSS[C@@H]1O,0.0
CCCOSSC=O,3.2 ± 0.6
CC1COS(=S)C1O,5.6 ± 0.6
CC(C=O)COSS,8.3 ± 0.6
CC(C=O)C(O)[SH]=S,11.3 ± 0.6
C[C@H](C[O+]=S)[C@@H](O)[S-],59.7 ± 2.1

isomer,energy
O=C=CCC1=CCC(F)=CO1,0.0
O=C1CCC2=CCC(F)=C1O2,12.7 ± 0.8
C#CC/C=C(/O)C(=O)C(=C)F,25.4 ± 0.8
OC1=CCC2=CCC(F)=C1O2,26.1 ± 0.8
O=C1C2=C(F)CC[C@@]3(C[C@@H]13)O2,31.1 ± 0.8
OC1=CCC2=CC=C(F)[C-]1[OH+]2,69.0 ± 0.8

isomer,energy
N/[SH]=N/C1=NCOCCN1,0.0
NN1COCCN/C1=N/S,2.8 ± 0.7
NN1COCCN=C1NS,6.5 ± 0.7
C=CN/C(=N/S)N(N)CO,6.8 ± 0.7
[CH2-][N+](=N)/C(=N\S)NCCO,33.6 ± 0.7

isomer,energy
ClCC1=C(Cl)CCCO1,0.0
CC1CC(Cl)=C(CCl)O1,1.3 ± 0.6
CCOC=C=C(Cl)CCl,35.9 ± 0.6
C#CC(Cl)(CCl)OCC,38.1 ± 0.6

isomer,energy
O=C1CC[Si](S)(Br)N1,0.0
CC[Si](S)(Br)N=C=O,1.2 ± 0.6
OC1=N[Si](S)(Br)CC1,13.0 ± 0.6
CCC(=O)N[Si](=S)Br,18.3 ± 0.6
OC1=[NH+][Si]([S-])(Br)CC1,18.3 ± 0.6
O=C1CC[Si]([S-])(Br)[NH2+]1,22.4 ± 0.6
OC1=CC[Si](S)(Br)N1,23.5 ± 0.6

isomer,energy
C#CC(OC)[SiH2]S,0.0
C=C1SC1([SiH3])OC,10.4 ± 0.5
C#CC([SiH3])(S)OC,24.2 ± 0.5

isomer,energy
CC/C=N/CCC(=O)Cl,0.0
CC/C=N\CCC(=O)Cl,4.5 ± 0.6
C=NC(CC)OC(=C)Cl,28.4 ± 0.6

isomer,energy
C=CNC(=S)N=C=O,0.0
O=C1CC=[NH+]C([S-])=N1,17.8 ± 0.6
NC(C=C=O)N=C=S,21.2 ± 0.6
O=C1CC2NC(=S)N12,29.8 ± 0.6
O=C1CC2N=C(S)N12,41.0 ± 0.6
O=C=CC1N=C(S)N1,43.1 ± 0.6